Isomers by computed energy, kJ/mol (gas phase, electronic energies; best shapes found; ±3 kJ/mol)

isomer,energy
CC(=C=S)C(C)SC(=O)CO,0
C/C=C(\C)C(=S)OC(=S)CO,17
C/C=C(\C)C1OC(=S)COS1,73
CC1=C2O[C@@](CO)(SS2)[C@H]1C,113

isomer,energy
CC1=C2CCC=C2PC1C,0
C/C=C(\C)C1=C(P)C=CC1,78
C/C=C(\C)C1=C(P)CC=C1,78
C/C=C(\C)C1=CCC=C1P,81
C/C=C(\C)C1=C2PC2CC1,185